Lowest calculated barriers found (gas phase, electronic energies; products apart; from a machine-learned potential)

Reactions of C=CC(=O)C(C)(C=C)CO

| product | barrier (kJ/mol) | reaction energy (kJ/mol) | kind |
|---|---|---|---|
| C[C@@]1(CO)C(=O)[C@H]2C[C@@H]1C2 | 215 ± 9 | -21 ± 2 |  |
| C/C(=C\CCC=C=O)CO | 221 ± 2 | +21 ± 2 | [3,3] sigmatropic shift |
| C=C[C@@]1(C)CO[C@H](C)C1=O | 259 ± 2 | -44 ± 2 |  |
| C=CC(=C)CO.CC=C=O | 290 ± 2 | +117 ± 2 |  |
| C=CC(=O)C1(C)CCOC1 | 332 ± 2 | -29 ± 2 |  |
| C=CC(=O)C(C)C=C.C=O | 411 ± 2 | +90 ± 2 | loss of formaldehyde |

Reactions of C=CNC(N)=O

| product | barrier (kJ/mol) | reaction energy (kJ/mol) | kind |
|---|---|---|---|
| C/C=[NH+]\C(=N)[O-] | 184 ± 2 | +123 ± 2 | [1,5] hydrogen shift |
| C=C/N=C(\N)O | 188 ± 2 | +61 ± 2 | [1,3] hydrogen shift |
| C=CNC(=N)O | 198 ± 2 | +63 ± 2 | [1,3] hydrogen shift |
| C=CN=C=O.N | 207 ± 2 | +95 ± 2 | loss of ammonia |
| C=CN.N=C=O | 226 ± 2 | +94 ± 2 | loss of isocyanic acid |
| CC=N.N=C=O | 274 ± 2 | +81 ± 2 | loss of isocyanic acid |
| C/C=N/C(N)=O | 287 ± 2 | -2 ± 2 | [1,3] hydrogen shift |
| C#C.N=C(N)O | 314 ± 2 | +213 ± 2 | loss of acetylene |
| N=C1NCCO1 | 417 ± 2 | +48 ± 2 |  |

Reactions of [BH3-]/[O+]=C/CC(=C)C

| product | barrier (kJ/mol) | reaction energy (kJ/mol) | kind |
|---|---|---|---|
| BOCCC(=C)C | 69 ± 2 | -165 ± 2 | [1,3] hydrogen shift |
| BOC1CC1(C)C | 94 ± 2 | -135 ± 2 |  |
| [BH3-][OH+]C1CC(=C)C1 | 220 ± 2 | +64 ± 2 |  |